Easiest computed reactions found for N#CC1CO1, by partner (gas phase, electronic energies; relative to the pair in contact; products in contact; ±0.5 kcal/mol)

hydroxide: N#CC1[CH-]O1.O, barrier 5.7 kcal/mol, ΔE 3.1 kcal/mol
cyanomethanide: N#CCC(C#N)C[O-], barrier 7.9 kcal/mol, ΔE -44.6 kcal/mol
cyanide: N#CCC([O-])C#N, barrier 14.4 kcal/mol, ΔE -30.5 kcal/mol
chloride: N#CC([O-])CCl, barrier 15.7 kcal/mol, ΔE 5.0 kcal/mol
bromide: N#CC([O-])CBr, barrier 16.9 kcal/mol, ΔE 10.2 kcal/mol
borohydride: B.CC([O-])C#N, barrier 17.3 kcal/mol, ΔE -5.8 kcal/mol
nitronium: N#[O+].[O-][N+]#CC1CO1, barrier 43.2 kcal/mol, ΔE 11.2 kcal/mol